Loss of ammonia, calculated barrier and reaction energy (gas phase, electronic energies; products apart; closed-shell steps only; machine-learned potential, ±0.6 kcal/mol)

barrier, reaction energy in kcal/mol
CC(=O)C/N=C(\N)CCl | CC(=O)CN=C=CCl.N | 82.6 | 43.5
CCCCCC(=N)N | CCCCCC#N.N | 66.9 | 7.2
CC(N)C1(N)CC1 | C=CC1(N)CC1.N | 75.7 | 19.0
CCCNC(N)NNC | CCCN/C=N/NC.N | 59.0 | 3.8
CC(N)C(=O)NS | C=CC(=O)NS.N | 69.1 | 19.6
BCC(N)O | BCC=O.N | 41.8 | 9.1
CC(C(=O)Br)C(C)(C)N | CC(C)=C(C)C(=O)Br.N | 60.3 | 15.5
C#C[C@@H](C)[C@@H](N)NC | C#CC(C)/C=N\C.N | 62.4 | 16.0
NC1(CP)CNC(CO)=N1 | N.OCC1=N/C(=C\P)CN1 | 71.2 | 16.1
CNC1(N)CCC=C1C | C/N=C1\CCC=C1C.N | 60.7 | 4.1